[4+2] cycloaddition, calculated reaction energy and barrier (gas phase, electronic energies; relative to separate molecules; ±4 kJ/mol)

reaction energy, barrier in kJ/mol
C=CC(=C)OCl.O=c1occoc1=O | O=C1O[C@H]2CC(OCl)=CC[C@H]2OC1=O | -195 | 112
C#CC(Br)=C=O.ClC1=NCC=N1 | O=C=C(Br)C1=CC2CN1C(Cl)=N2 | -86 | 95
C=CSC(F)F.Cc1cnncn1 | C[C@@]12C=NN(C=N1)[C@@H](SC(F)F)C2 | -31 | 99
C=C(C)N(C)P.C=C(N)C#CCl | CN(P)C1(C)CC(N)=C=C(Cl)C1 | -110 | 97
C=CSC(F)F.Cc1cnncn1 | CC1=CN2N=CN1CC2SC(F)F | +52 | 172
C#CCC#N.N=C=CN=O | N#CCc1concc1=N | -337 | 73
CC(=O)C1=CS1.CC1=CCO1 | CC1=C2S[C@@H]2[C@H]2CO[C@@]2(C)O1 | -198 | 50
C1=NC=NNC1.CC1C(=S)N1C | C[C@@H]1N(C)[C@]12SN1C=N[C@H]2CN1 | -45 | 98
C#C/C(O)=N/C.C=CN/C=C/O | CN1C(O)=C=CCC1N/C=C/O | -67 | 99
C=CC(=C)OCl.O=c1occoc1=O | C=C(OCl)C1COC2=C(OC=CO2)O1 | +92 | 220